Calculated reactions, lowest barriers found (gas phase, electronic energies; relative to separate molecules; products apart, ions in contact; from a machine-learned potential)

reactant: CC(=O)[N+](=O)[O-].CN
product: CNC(C)=O.O=NO
barrier: -0.6 ± 0.6 kcal/mol
reaction energy: -24.0 ± 0.6 kcal/mol

reactant: CC(=O)[N+](=O)[O-].CN
product: C=[NH2+].CC(=O)N([O-])O
barrier: 42.1 ± 2.1 kcal/mol
reaction energy: 40.5 ± 2.1 kcal/mol

reactant: O=CC(=O)CO
product: O=CC(O)C=O
barrier: 45.3 ± 0.2 kcal/mol
reaction energy: -0.2 ± 0.2 kcal/mol

reactant: O=CC(=O)CO
product: O=C/C(O)=C\O
barrier: 53.8 ± 0.2 kcal/mol
reaction energy: 0.1 ± 0.3 kcal/mol

reactant: O=CC(=O)CO
product: O=C1COC1O
barrier: 54.3 ± 0.3 kcal/mol
reaction energy: 12.1 ± 0.3 kcal/mol

reactant: O=CC(=O)CO
product: C=O.O=C=CO
barrier: 56.8 ± 0.3 kcal/mol
reaction energy: 43.3 ± 0.2 kcal/mol

reactant: O=CC(=O)CO
product: O=CC1(O)CO1
barrier: 59.9 ± 0.2 kcal/mol
reaction energy: 14.8 ± 0.2 kcal/mol

reactant: O=CC(=O)CO
product: O[C]CO.[C-]#[O+]
barrier: 62.9 ± 0.2 kcal/mol
reaction energy: 50.0 ± 0.2 kcal/mol

reactant: O=CC(=O)CO
product: C=O.C=O.[C-]#[O+]
barrier: 70.9 ± 0.3 kcal/mol
reaction energy: 26.4 ± 0.3 kcal/mol

reactant: O=CC(=O)CO
product: O=CCOC=O
barrier: 91.1 ± 0.6 kcal/mol
reaction energy: -9.1 ± 0.2 kcal/mol

reactant: O=CC(=O)CO
product: O=COC[C]O
barrier: 98.5 ± 0.4 kcal/mol
reaction energy: 39.3 ± 0.2 kcal/mol

reactant: O=CC(=O)CO
product: C=O.O=CC=O
barrier: 115.8 ± 0.2 kcal/mol
reaction energy: 25.9 ± 0.2 kcal/mol